Calculated reactions, lowest barriers found (gas phase, no zero-point energy; relative to separate molecules; ±0.5 kcal/mol)

Reactant: CC(=C=O)CO.Oc1ccccc1
Product: C[C@@]1(CO)C(=O)[C@]2(O)C=C[C@H]1C=C2
Barrier: 38.9 kcal/mol
Reaction energy: -7.1 kcal/mol

Reactant: CC(=C=O)CO.Oc1ccccc1
Product: C[C@@]1(CO)C(=O)[C@@H]2C=C[C@H]1C=C2O
Barrier: 42.9 kcal/mol
Reaction energy: -5.0 kcal/mol

Reactant: CC(=C=O)CO.Oc1ccccc1
Product: C/C(CO)=C1/O[C@H]2C=C[C@]1(O)C=C2
Barrier: 47.6 kcal/mol
Reaction energy: +25.4 kcal/mol

Reactant: CC(=C=O)CO.Oc1ccccc1
Product: C=C(CO)C(=O)C1C=CC=C(O)C1
Barrier: 55.6 kcal/mol
Reaction energy: +4.6 kcal/mol

Reactant: CC(=C=O)CO.Oc1ccccc1
Product: CC(=C=O)COC1CC=CC=C1O
Barrier: 66.9 kcal/mol
Reaction energy: +16.0 kcal/mol